Calculated relative energies of isomers, kcal/mol (gas phase, no zero-point energy; best shapes found; ±0.6 kcal/mol)

CN/C(C(C)=N)=C(/C)Br < C=C(Br)/C(NC)=C(/C)N < C=[NH+][C-](C(=C)Br)C(C)N
0.0, 5.9, 31.8

CC(=S)/C(O)=C\C[SiH2]N < CC1(SN)[SiH2]CC=C1O < C=C(SN)/C(O)=C/[SiH2]C < C[C@@H](SN)C(=O)[C@@H]1C[SiH2]1 < C/C(SN)=C(/O)C1C[SiH2]1
0.0, 15.8, 26.0, 34.4, 45.4